Easiest reactions found, calculated (gas phase, electronic energies; products apart; from a machine-learned potential)

Start: C[SiH2]O[C@](C)(F)[C@@H](N)O
* CC(=O)C(N)O.C[SiH2]F, barrier 134 ± 3 kJ/mol; ΔE -3 ± 3 kJ/mol
* C[SiH2]OC(C)(F)C=O.N, barrier 175 ± 3 kJ/mol; ΔE 70 ± 3 kJ/mol  (loss of ammonia)
* C=C(O[SiH2]C)C(N)O.F, barrier 220 ± 3 kJ/mol; ΔE 97 ± 3 kJ/mol  (loss of hydrogen fluoride)
* C[SiH2]OC(C)(F)C=N.O, barrier 256 ± 3 kJ/mol; ΔE 73 ± 3 kJ/mol  (loss of water)
* C=C(F)C(N)O.C[SiH2]O, barrier 317 ± 3 kJ/mol; ΔE 116 ± 3 kJ/mol

Start: C=C(CO)C(C)(O)Br
* Br.C=C(CO)C(C)=O, barrier 90 ± 2 kJ/mol; ΔE 24 ± 3 kJ/mol  (loss of hydrogen bromide)
* Br.C=C(O)C(=C)CO, barrier 161 ± 2 kJ/mol; ΔE 77 ± 2 kJ/mol  (loss of hydrogen bromide)
* C[C@]1(O)C[C@]1(Br)CO, barrier 187 ± 2 kJ/mol; ΔE 44 ± 2 kJ/mol
* CC(=O)C(C)(Br)CO, barrier 213 ± 3 kJ/mol; ΔE -55 ± 2 kJ/mol
* C[C@]1(Br)O[C@]1(C)CO, barrier 277 ± 2 kJ/mol; ΔE 38 ± 2 kJ/mol
* C/C(CO)=C(/O)CBr, barrier 329 ± 9 kJ/mol; ΔE -4 ± 2 kJ/mol
* C=C(Br)C(=C)CO.O, barrier 336 ± 2 kJ/mol; ΔE 69 ± 2 kJ/mol  (loss of water)